Retro-[4+2] cycloaddition: 12 computed examples (gas phase, no zero-point energy; products apart; closed-shell steps only)

barrier, reaction energy in eV
CC1OC=C=C(O)O1 → C#CC(=O)O.CC=O: 0.66 ± 0.01, -0.60 ± 0.02
COC1=C=NCCP1 → C=C.COC(=P)C#N: 0.93 ± 0.03, -0.36 ± 0.03
C[C@]12C=C[C@](C)(CO1)O2 → C=O.Cc1ccc(C)o1: 1.01 ± 0.02, 0.20 ± 0.02
CC1C=C(N)OCO1 → C/C=C/C(N)=O.C=O: 1.17 ± 0.02, 0.21 ± 0.02
CC1(Cl)C=C=CCS1 → C#C/C=C(/C)Cl.C=S: 1.52 ± 0.03, 0.89 ± 0.02
CC1=NC(Cl)(CO)OCO1 → C=O.CC(=O)/N=C(\Cl)CO: 1.54 ± 0.03, 0.98 ± 0.03
CC1=NNC=CC1N → CC#N.N=C/C=C/N: 1.78 ± 0.02, -0.01 ± 0.02
CC1=NNC=CC1N → CC#N.N=C/C=C\N: 1.85 ± 0.03, -0.22 ± 0.03
C[C@H]1NP2C=C[C@]1(C)C2(F)F → CC1=CC=PC1(F)F.CC=N: 1.94 ± 0.03, 1.62 ± 0.03
CC1=NC(=N)OC(C)N1C → C/N=C(\C)N=C=N.CC=O: 2.10 ± 0.03, 1.65 ± 0.03
CC1=NC[C@](Cl)(NN)[C@H](C)S1 → C/C=C(/Cl)NN.C=NC(C)=S: 2.93 ± 0.03, 2.09 ± 0.03
C=C1SC=NNC1C → C=C=CC.N=NC=S: 3.19 ± 0.03, 2.70 ± 0.03